Calculated reactions (gas phase, no zero-point energy; relative to the pair in contact; from a machine-learned potential)

{"reactant": "CC(=O)OC1CO1.[NH4+]", "reactions_kcal_mol": [{"product": "CC1=[O+]CC(O)O1.N", "barrier": 22.6, "error": 0.6}, {"product": "CC([NH3+])=O.OC1CO1", "barrier": 37.4, "error": 0.6}]}

{"reactant": "O=[N+]([O-])c1ccc(C2CO2)cc1.[Br-]", "reactions_kcal_mol": [{"product": "[O-][N+]([O-])=C1C=CC(=COCBr)C=C1", "barrier": 48.6, "error": 2.2}, {"product": "CC(=O)c1ccc([N+](=O)[O-])cc1.[Br-]", "barrier": 61.4, "error": 2.3}]}

{"reactant": "C1CO1.[F-]", "reactions_kcal_mol": [{"product": "[O-]CCF", "barrier": 7.7, "error": 0.3}, {"product": "F.[CH-]1CO1", "barrier": 26.8, "error": 0.3, "type": "hydrogen transfer between molecules"}, {"product": "C=C[O-].F", "barrier": 41.8, "error": 2.0}, {"product": "C=C.[O-]F", "barrier": 75.6, "error": 0.3}, {"product": "[H][H].[O-]/C=C/F", "barrier": 81.9, "error": 0.3}]}

{"reactant": "C=[NH2+].CC(=O)NC1CO1", "reactions_kcal_mol": [{"product": "CC(=O)/[NH+]=C/COCN", "barrier": 14.3, "error": 0.6}, {"product": "C=N.CC(=O)/[NH+]=C\\CO", "barrier": 16.4, "error": 0.6}, {"product": "C=N.CC1=[NH+]C(O)CO1", "barrier": 52.3, "error": 0.7}, {"product": "C.C=[NH+]C(=O)NC1CO1", "barrier": 80.8, "error": 0.6}, {"product": "C=C(O)[NH2+]C1CO1.C=N", "barrier": 84.7, "error": 0.7}]}